Lowest calculated barriers found (gas phase, no zero-point energy; products apart; closed-shell steps only)

reactant: COB/C(C)=C(\C)O
product: C=C(BOC)C(C)=O.[H][H]
barrier: 63.2 ± 0.6 kcal/mol
reaction energy: +31.0 ± 0.6 kcal/mol

reactant: COB/C(C)=C(\C)O
product: COB1[C@@H](C)[C@]1(C)O
barrier: 78.0 ± 0.6 kcal/mol
reaction energy: +33.5 ± 0.6 kcal/mol

reactant: COB/C(C)=C(\C)O
product: C.C/C(O)=C(/C)B=O
barrier: 81.8 ± 0.6 kcal/mol
reaction energy: -10.9 ± 0.6 kcal/mol

reactant: COB/C(C)=C(\C)O
product: C=C=C(C)BOC.O
barrier: 87.1 ± 0.6 kcal/mol
reaction energy: +31.5 ± 0.6 kcal/mol

reactant: COB/C(C)=C(\C)O
product: C.COBC(C)=C=O
barrier: 89.3 ± 0.6 kcal/mol
reaction energy: +10.1 ± 0.6 kcal/mol

reactant: COB/C(C)=C(\C)O
product: B=O.C.C=C=C(C)O
barrier: 90.2 ± 0.6 kcal/mol
reaction energy: +43.0 ± 0.6 kcal/mol

reactant: CNN1CCC(N)C1
product: C=N.NC1CCNC1
barrier: 68.7 ± 0.6 kcal/mol
reaction energy: -0.9 ± 0.6 kcal/mol

reactant: CNN1CCC(N)C1
product: CNN1C=CCC1.N
barrier: 73.3 ± 0.6 kcal/mol
reaction energy: +11.0 ± 0.6 kcal/mol

reactant: CNN1CCC(N)C1
product: CNN1CC=CC1.N
barrier: 73.4 ± 0.6 kcal/mol
reaction energy: +15.9 ± 0.6 kcal/mol

reactant: CNN1CCC(N)C1
product: CNN(C)CCC=N
barrier: 102.3 ± 0.6 kcal/mol
reaction energy: +12.8 ± 0.6 kcal/mol

reactant: C=C1SCCC(C)C1=C
product: CC1CCSC2=C1CC2
barrier: 43.1 ± 0.6 kcal/mol
reaction energy: +5.0 ± 0.6 kcal/mol

reactant: C=C1SCCC(C)C1=C
product: C=CSC(=C)/C(C)=C\C
barrier: 58.5 ± 0.7 kcal/mol
reaction energy: +19.5 ± 0.7 kcal/mol

reactant: C=C1SCCC(C)C1=C
product: C=CC(C)C(=C)C(C)=S
barrier: 61.2 ± 0.6 kcal/mol
reaction energy: +17.3 ± 0.6 kcal/mol

reactant: C=C1SCCC(C)C1=C
product: C=C=C1CSCCC1C
barrier: 78.3 ± 2.1 kcal/mol
reaction energy: +12.0 ± 0.6 kcal/mol